Calculated reaction energies (gas phase, no zero-point energy; products apart; closed-shell steps only; from a machine-learned potential, ±0.6 kcal/mol)

**CCC1N=C1[C]N**

| product | reaction energy (kcal/mol) | kind |
|---|---|---|
| CCCC#N.[C-]#[NH+] | -46.8 |  |


**C/C=C(\N)CNO**

| product | reaction energy (kcal/mol) | kind |
|---|---|---|
| C/C=C(\N)C=N.O | -27.1 | loss of water |
| CC(O)C(=N)CN | -36.1 |  |
| C=CC(=N)CNO.[H][H] | 34.7 | loss of hydrogen |


**CC(C)/C(C#CBr)=C/O**

| product | reaction energy (kcal/mol) | kind |
|---|---|---|
| CC(C)C(=C=CBr)C=O | -11.3 | [1,5] hydrogen shift |
| C=CC.OC=C=C=CBr | 34.5 | loss of propene |
| CC(C)=C(C=O)/C=C/Br | -23.8 |  |